Isomers by computed energy, kcal/mol (gas phase, no zero-point energy; best shapes found; machine-learned potential, ±0.5 kcal/mol)

CCC1CCC1=O < CCC(=C=O)CC < C=C(O)C(=C)CC < CCC1=C(O)CC1 < CCC(O)=C1CC1
0, 3, 5, 13, 24

COC(C)C(N)=S < COC(C)C(=N)S < CO/C(C)=C(\N)S < CO[C@@H]1C[C@]1(N)S
0, 12, 18, 32